Computed activation energies (gas phase, no zero-point energy; from a machine-learned potential, ±3 kJ/mol)

N#C[C:1](O)([OH:2])[CH2:3][B:4](O)O>>N#C[C:1](O)=[CH2:3].O[B:4](O)[OH:2]
broken C1-O2, C3-B4; formed O2-B4
barrier 178 kJ/mol

N#C[C:1](CB(O)O)([OH:2])[OH:3]>>N#C[C:1](CB(O)O)=[O:3].[OH2:2]
broken C1-O2, O3-H4; formed O2-H4
barrier 198 kJ/mol

OB(CC(O)(O)[C:1]#[N:2])[OH:3]>>OB1CC(O)(O)[C:1](=[NH:2])[O:3]1
broken O3-H4; formed C1-O3, N2-H4
barrier 290 kJ/mol

N#CC(O)(O)[CH2:1][B:2](O)[OH:3]>>N#CC(O)(O)[CH3:1].O[B:2]=[O:3]
broken C1-B2, O3-H4; formed C1-H4
barrier 297 kJ/mol

N#C[C:1](O)([CH2:2]B(O)O)[OH:3]>>N#C[C:1](O)=[O:3].OB(O)[CH3:2]
broken C1-C2, O3-H4; formed C2-H4
barrier 368 kJ/mol


N#CC(CC[CH:2]=[CH2:3])(C(F)F)[OH:1]>>N#C[C@]1(C(F)F)CC[C@@H:2]([CH3:3])[O:1]1
broken O1-H4; formed O1-C2, C3-H4
barrier 212 kJ/mol

C=CCC[C:1](C(F)F)([OH:2])[C:3]#[N:4]>>C=CCC[C:1](C(F)F)=[O:2].[C-:3]#[NH+:4]
broken C1-C3, O2-H5; formed N4-H5
barrier 277 kJ/mol

N#CC(CC[CH:2]=[CH2:3])(C(F)F)[OH:1]>>N#CC1(C(F)F)CC[CH2:2][CH2:3][O:1]1
broken O1-H4; formed O1-C3, C2-H4
barrier 280 kJ/mol

C=CCC[C:1](C(F)F)([OH:2])[C:3]#N>>C=CCC[C:1](C(F)F)=[O:2].N#[CH:3]
broken C1-C3, O2-H4; formed C3-H4
barrier 313 kJ/mol

C=CC[CH2:3][C:1](C#N)(C(F)F)[OH:2]>>C=CC/[CH:3]=[C:1](\C#N)C(F)F.[OH2:2]
broken C1-O2, C3-H4; formed O2-H4
barrier 324 kJ/mol

C=CC[CH2:3][C:1](C#N)(C(F)F)[OH:2]>>C=CC[CH3:3].N#C[C:1](C(F)F)=[O:2]
broken C1-C3, O2-H4; formed C3-H4
barrier 403 kJ/mol